Lowest calculated barriers found (gas phase, no zero-point energy; products apart; closed-shell steps only; machine-learned potential)

From C=C1C(=O)[C@H]2O[C@@]12CC

| product | barrier (kJ/mol) | reaction energy (kJ/mol) |
|---|---|---|
| C=C1OC(CC)=CC1=O | 262 ± 8 | -187 ± 2 |
| C=C1[C]OC(CC)C1=O | 348 ± 2 | 35 ± 2 |

* * *

From COC(C)(C#CO)C(O)O

| product | barrier (kJ/mol) | reaction energy (kJ/mol) |
|---|---|---|
| COC(C)=C=CO.O=CO | 177 ± 2 | -50 ± 2 |
| C=O.CC(=C=CO)C(O)O | 185 ± 2 | 10 ± 2 |
| COC(C)(C#CO)C=O.O | 209 ± 2 | 53 ± 2 |
| COC(O)=C=C(C)C(O)O | 220 ± 2 | -58 ± 2 |
| C=C(C#CO)C(O)O.CO | 278 ± 2 | 72 ± 2 |
| CC(C#CO)=C(O)O.CO | 317 ± 2 | 41 ± 2 |